Calculated reactions, lowest barriers found (gas phase, electronic energies; ±0.6 kcal/mol)

{
 "reactant": "O=C1CONSC1=O",
 "reactions_kcal_mol": [
  {
   "product": "O=C1CO[NH+]([S-])C1=O",
   "barrier": 25.3,
   "reaction_energy": 16.3,
   "type": "[1,2] shift of a group"
  },
  {
   "product": "C=C(O)C(=O)SN=O",
   "barrier": 46.9,
   "reaction_energy": 0.2
  },
  {
   "product": "O=C=C(O)CON=S",
   "barrier": 47.6,
   "reaction_energy": 32.8
  },
  {
   "product": "O=C1SN2OCC12O",
   "barrier": 62.4,
   "reaction_energy": 11.7
  }
 ]
}
{
 "reactant": "NC1=C(C2CCOC2)C1",
 "reactions_kcal_mol": [
  {
   "product": "C=C([C]N)C1CCOC1",
   "barrier": 36.3,
   "reaction_energy": 2.3,
   "type": "ring opening"
  },
  {
   "product": "CC(N)=C=C1CCOC1",
   "barrier": 59.0,
   "reaction_energy": -18.4
  },
  {
   "product": "CCOC/C=C1\\CC1=N",
   "barrier": 72.8,
   "reaction_energy": 13.6
  },
  {
   "product": "C=C(C=N)C1CCOC1",
   "barrier": 74.0,
   "reaction_energy": -32.4
  },
  {
   "product": "CC(=C=N)C1CCOC1",
   "barrier": 74.7,
   "reaction_energy": -23.9
  },
  {
   "product": "C=C(CCO)C1=C(N)C1",
   "barrier": 82.6,
   "reaction_energy": 2.9
  }
 ]
}